Computed reactions, easiest found (gas phase, electronic energies; products apart; closed-shell steps only)

{
 "reactant": "O=C1CSCC1(Cl)CO",
 "reactions_kcal_mol": [
  {
   "product": "C=O.OC1=C(Cl)CSC1",
   "barrier": 43.0,
   "reaction_energy": 28.7,
   "error": 0.6,
   "type": "loss of formaldehyde"
  },
  {
   "product": "Cl.O=C1CSC/C1=C\\O",
   "barrier": 59.4,
   "reaction_energy": 11.1,
   "error": 0.7,
   "type": "loss of hydrogen chloride"
  },
  {
   "product": "O[C@@]12CSC[C@@]1(Cl)CO2",
   "barrier": 69.2,
   "reaction_energy": 39.0,
   "error": 0.7
  },
  {
   "product": "OCC1(Cl)CSC=C1O",
   "barrier": 75.1,
   "reaction_energy": 8.2,
   "error": 0.6,
   "type": "[1,3] hydrogen shift"
  },
  {
   "product": "CSCC1(Cl)COC1=O",
   "barrier": 82.5,
   "reaction_energy": 9.0,
   "error": 0.6
  },
  {
   "product": "C=C(Cl)CO.O=CC=S",
   "barrier": 84.2,
   "reaction_energy": 49.0,
   "error": 2.1
  },
  {
   "product": "OCC1=CSCC1(O)Cl",
   "barrier": 87.7,
   "reaction_energy": 6.0,
   "error": 2.1
  },
  {
   "product": "C=O.O=C1CSCC1Cl",
   "barrier": 99.9,
   "reaction_energy": 24.2,
   "error": 0.6,
   "type": "loss of formaldehyde"
  }
 ]
}
{
 "reactant": "C/C=C(\\N)C(F)(CO)CF",
 "reactions_kcal_mol": [
  {
   "product": "C=O.CC/C(N)=C(/F)CF",
   "barrier": 35.3,
   "reaction_energy": 22.5,
   "error": 0.7,
   "type": "loss of formaldehyde"
  },
  {
   "product": "C=O.CC/C(N)=C(\\F)CF",
   "barrier": 41.7,
   "reaction_energy": 25.2,
   "error": 0.7,
   "type": "loss of formaldehyde"
  },
  {
   "product": "C/C=C(N)/C(=C\\F)CO.F",
   "barrier": 56.9,
   "reaction_energy": 15.1,
   "error": 0.7,
   "type": "loss of hydrogen fluoride"
  },
  {
   "product": "C[C@@H]1C(=N)[C@@]1(CO)CF.F",
   "barrier": 57.3,
   "reaction_energy": 31.9,
   "error": 0.7,
   "type": "loss of hydrogen fluoride"
  },
  {
   "product": "CCC(=N)C(F)(CO)CF",
   "barrier": 71.6,
   "reaction_energy": -3.7,
   "error": 0.7,
   "type": "[1,3] hydrogen shift"
  },
  {
   "product": "C[C@@H]1OC[C@@](F)(CF)[C@H]1N",
   "barrier": 77.7,
   "reaction_energy": -5.5,
   "error": 0.7
  },
  {
   "product": "C/C=C(\\N)C(F)(F)CCO",
   "barrier": 78.2,
   "reaction_energy": -8.6,
   "error": 0.7
  }
 ]
}
{
 "reactant": "NC1COC=NC1(F)F",
 "reactions_kcal_mol": [
  {
   "product": "OCC1NC=NC1(F)F",
   "barrier": 57.7,
   "reaction_energy": -0.5,
   "error": 0.6
  },
  {
   "product": "C=CN.O=CN=C(F)F",
   "barrier": 60.0,
   "reaction_energy": 33.4,
   "error": 0.7,
   "type": "retro-[4+2] cycloaddition"
  },
  {
   "product": "N[C@@H]1CO[C@@H](F)N=C1F",
   "barrier": 61.7,
   "reaction_energy": 6.5,
   "error": 0.7,
   "type": "[1,3] shift of a group"
  },
  {
   "product": "FC1(F)N[C@@H]2N[C@H]1CO2",
   "barrier": 66.0,
   "reaction_energy": 7.3,
   "error": 0.7
  },
  {
   "product": "FC1(F)C=COC=N1.N",
   "barrier": 69.2,
   "reaction_energy": 13.7,
   "error": 0.6,
   "type": "loss of ammonia"
  },
  {
   "product": "F.NC1=C(F)N=COC1",
   "barrier": 69.9,
   "reaction_energy": 21.8,
   "error": 0.6,
   "type": "loss of hydrogen fluoride"
  },
  {
   "product": "F.N=CCO/C=N\\[C]F",
   "barrier": 79.8,
   "reaction_energy": 78.4,
   "error": 0.6,
   "type": "loss of hydrogen fluoride"
  },
  {
   "product": "CC(=[NH2+])C(F)(F)/N=C\\[O-]",
   "barrier": 84.1,
   "reaction_energy": 24.1,
   "error": 0.6
  },
  {
   "product": "CC1(N)OC=NC1(F)F",
   "barrier": 84.8,
   "reaction_energy": -6.7,
   "error": 0.6
  },
  {
   "product": "N=CCO/C=N\\C(F)F",
   "barrier": 113.9,
   "reaction_energy": 25.3,
   "error": 0.6
  },
  {
   "product": "CO/C=N\\C(F)(F)C=N",
   "barrier": 126.3,
   "reaction_energy": 25.9,
   "error": 0.8
  }
 ]
}
{
 "reactant": "CC1=C(CO)[SiH2]CO1",
 "reactions_kcal_mol": [
  {
   "product": "C=C=C(C)OC[SiH2]O",
   "barrier": 42.5,
   "reaction_energy": 0.2,
   "error": 0.6
  },
  {
   "product": "CC(=O)C1(CO)C[SiH2]1",
   "barrier": 59.2,
   "reaction_energy": 7.2,
   "error": 2.1,
   "type": "[1,3] shift of a group"
  },
  {
   "product": "CC1=[O+]C[SiH-]C1CO",
   "barrier": 65.3,
   "reaction_energy": 40.2,
   "error": 0.6,
   "type": "[1,2] hydrogen shift"
  },
  {
   "product": "C=O.CC1=C[SiH2]CO1",
   "barrier": 70.2,
   "reaction_energy": 18.1,
   "error": 0.6,
   "type": "loss of formaldehyde"
  },
  {
   "product": "C/[SiH]=C(/CO)C(C)=O",
   "barrier": 71.0,
   "reaction_energy": 6.6,
   "error": 0.6
  },
  {
   "product": "C[C@@H]1OC[SiH2][C@]12CO2",
   "barrier": 82.4,
   "reaction_energy": 24.2,
   "error": 0.6
  }
 ]
}